Computed barriers for different R in [R]C#N with phenol (addition) (electronic energies, gas phase; relative to separate molecules; lowest routes found; ±4 kJ/mol)

R = allyl: C=CCC#N.Oc1ccccc1 → C=CCC(=N)Oc1ccccc1

| R | barrier relative to R = H (kJ/mol) | reaction energy (kJ/mol) |
|---|---|---|
| hydroxy | -48 | -104 |
| H | 0 | -31 |
| allyl | -12 | -24 |
| cyclobutyl | -18 | -21 |
| methylsulfonyl | -18 | -67 |
| acetyl | -7 | -48 |
| chloro | -17 | -63 |
| methoxymethyl | -10 | -37 |
(R = H: 225 kJ/mol)